Lowest calculated barriers found (gas phase, no zero-point energy; products apart; ±0.7 kcal/mol)

product, barrier, reaction energy (kcal/mol)

From C=N[C@@](C)(OCO)[C@@H](C)N
C/N=C(/C)C(C)N.O=CO	49	-4  (loss of formic acid)
C=N[C@@](C)(O)[C@@H](C)N.C=O	50	+13  (loss of formaldehyde)
C/C(=N\CO)C(C)N.C=O	54	+18  (loss of formaldehyde)
C/N=C(\C)OCO.CC=N	55	+9
C#[N+][C-](C)C(C)N.OCO	61	+47
C=NC(=C)C(C)N.OCO	67	+21
C=NC(C)OCO.CC=N	102	+23